Loss of water: 16 computed examples (gas phase, electronic energies; products apart; closed-shell steps only)

(barrier, reaction energy; kcal/mol)
C=C(O)OC1CCCN1 | C#COC1CCCN1.O | 89.1 ± 0.6 | 41.5 ± 0.6
CCCC(O)(O)CCl | CCC/C(O)=C\Cl.O | 71.0 ± 0.6 | 20.9 ± 0.6
CC[C@H]1C[C@]1(O)CCO | CCC1C=C1CCO.O | 83.0 ± 0.4 | 35.5 ± 0.4
C=C=CC(O)(CS)C(C)C | C=C=CC(CS)=C(C)C.O | 74.9 ± 0.7 | 12.2 ± 0.7
C=C[C@](O)(C(N)=O)[C@@H](C)O | C=C/C(C(N)=O)=C(\C)O.O | 80.0 ± 0.7 | 0.5 ± 0.7
C=COC(=C)C(O)O | C=COC(=C)C=O.O | 45.5 ± 0.3 | 9.1 ± 0.3
OP1CCCC12CS2 | C1=PC2(CC1)CS2.O | 63.9 ± 0.6 | 31.1 ± 0.6
CN(O)C(CN)NO | C/N=C(/CN)NO.O | 65.1 ± 0.6 | -27.1 ± 0.6
C=C(S)C(C)O | C=CC(=C)S.O | 74.8 ± 0.4 | 13.2 ± 0.4
C[C@H]([C@@H](N)F)[C@](C)(N)O | C/C(N)=C(/C)C(N)F.O | 60.8 ± 0.6 | 17.3 ± 0.6
CC1=C(F)C(CO)CN1 | C=C1CNC(C)=C1F.O | 72.5 ± 0.6 | 7.0 ± 0.6
CN(O)C(CN)NO | CN(O)C(=N)CN.O | 63.5 ± 0.6 | -32.6 ± 0.6
OC/C=C(/[SiH3])CS | C=C=C([SiH3])CS.O | 78.3 ± 0.5 | 18.6 ± 0.5
C=C(O)c1coc(C)c1 | C#Cc1coc(C)c1.O | 84.5 ± 0.4 | 30.3 ± 0.4
O/C=C(\O)CF | O.OC=C=CF | 88.6 ± 0.4 | 33.1 ± 0.4
CC(C)C(O)(S)CO | CC(C)C(=S)CO.O | 36.7 ± 0.6 | 15.3 ± 0.6